Loss of acetaldehyde, calculated reaction energy and barrier (electronic energies, gas phase; products apart; machine-learned potential, ±0.7 kcal/mol)

(reaction energy, barrier; kcal/mol)
C=CCC(NC)(OC)OC=C>>C=CC/C(=N/C)OC.CC=O  0.5  24.1
CC(O)OCF>>CC=O.OCF  16.6  49.0
C=C(CO)C(N=O)OCC>>C/C(=C/N=O)CO.CC=O  -0.9  52.5
C=C(CO)C(N=O)OCC>>C/C(=C\N=O)CO.CC=O  -0.3  47.6
CC(O)OC(=S)SC=O>>CC=O.O=CSC(=O)S  7.2  17.6
C=CCC(NC)(OC)OC=C>>C=CC/C(=N\C)OC.CC=O  -3.8  24.3